Calculated start, saddle point and product (electronic energies, gas phase; ±0.6 kcal/mol)

CC(=O)C(=N)CC(C)C → CC(=O)/C(N)=C/C(C)C ([1,3] hydrogen shift)

Start (Å)
C -0.01 -1.01 0.81
C 1.00 -0.53 -0.20
N -0.51 -2.18 0.71
C -0.46 -0.12 1.97
C 0.39 1.05 2.38
O -1.47 -0.41 2.57
C 0.35 0.11 -1.44
C -0.46 -0.91 -2.24
C -0.49 1.33 -1.11
H 1.68 0.19 0.26
H 1.58 -1.40 -0.51
H -1.20 -2.30 1.45
H 0.47 1.76 1.56
H -0.05 1.52 3.25
H 1.40 0.70 2.61
H 1.18 0.44 -2.07
H -1.31 -1.27 -1.65
H -0.84 -0.45 -3.15
H 0.14 -1.77 -2.51
H -1.32 1.07 -0.45
H -0.92 1.75 -2.01
H 0.10 2.11 -0.62

Saddle point (Å), 69.4 kcal/mol above the start
C 0.19 -0.92 0.86
C 1.06 -0.38 -0.15
N 0.01 -2.19 0.57
C -0.50 -0.26 2.01
C 0.13 0.99 2.56
O -1.55 -0.71 2.42
C 0.42 0.10 -1.47
C -0.65 -0.81 -2.05
C -0.14 1.52 -1.30
H 1.81 0.33 0.18
H 0.88 -1.92 -0.33
H -0.86 -2.64 0.86
H 0.02 1.80 1.84
H -0.35 1.25 3.49
H 1.20 0.83 2.70
H 1.24 0.16 -2.19
H -1.50 -0.90 -1.37
H -1.02 -0.40 -2.99
H -0.27 -1.81 -2.24
H -1.00 1.50 -0.62
H -0.48 1.92 -2.26
H 0.60 2.20 -0.90

Product (Å), -2.1 kcal/mol from the start
C -0.16 -0.78 0.85
C 0.32 0.18 0.04
N -0.68 -2.02 0.51
C -0.13 -0.57 2.34
C 0.53 0.65 2.93
O -0.65 -1.41 3.06
C 0.42 0.25 -1.47
C -0.41 -0.77 -2.24
C 0.06 1.66 -1.92
H 0.73 1.05 0.53
H -1.17 -2.08 -0.36
H -1.18 -2.43 1.29
H 0.03 1.56 2.60
H 0.45 0.57 4.01
H 1.57 0.71 2.64
H 1.47 0.08 -1.72
H -1.47 -0.67 -1.99
H -0.31 -0.58 -3.31
H -0.09 -1.79 -2.05
H -0.99 1.87 -1.71
H 0.22 1.77 -3.00
H 0.67 2.41 -1.41

Bond lengths, start to saddle to product (Å; atoms in order): C2-H11 1.09, 1.56, 2.73; N3-H11 2.54, 1.29, 1.00